Calculated reaction energies (electronic energies, gas phase; products apart; closed-shell steps only)

{"reactant": "CN1C=CCCC1", "reactions_kj_mol": [{"product": "C=C.C=C/C=N/C", "reaction_energy": 154, "error": 2, "type": "retro-[4+2] cycloaddition"}, {"product": "CC1C=NCCC1", "reaction_energy": -30, "error": 2, "type": "[1,3] shift of a group"}, {"product": "C=CCC/C=N/C", "reaction_energy": 60, "error": 2}, {"product": "C=CCN(C)C=C", "reaction_energy": 94, "error": 2}]}

* * *

{"reactant": "O=C1NSCC2=CSC12Br", "reactions_kj_mol": [{"product": "O=C1NSCC(C=S)=C1Br", "reaction_energy": -36, "error": 3, "type": "ring opening"}, {"product": "OC1=NSCC2=CSC21Br", "reaction_energy": 14, "error": 3, "type": "[1,3] hydrogen shift"}, {"product": "O=C1NSCC2=C1SC2Br", "reaction_energy": -17, "error": 3, "type": "[1,3] shift of a group"}, {"product": "C=C1CSC1(Br)C(=O)N=S", "reaction_energy": 150, "error": 9}, {"product": "NC(=O)C1(Br)SC=C1C=S", "reaction_energy": -31, "error": 3}, {"product": "O=C1NSC=C(C=S)C1Br", "reaction_energy": -53, "error": 3}]}

* * *

{"reactant": "C=C(C=O)C(O)(Cl)C#CC", "reactions_kj_mol": [{"product": "C=C(C=O)C(=O)C#CC.Cl", "reaction_energy": 33, "error": 3, "type": "loss of hydrogen chloride"}, {"product": "C=C=CO.CC#CC(=O)Cl", "reaction_energy": 143, "error": 3}, {"product": "C=C=C1[C@](C)(C=O)[C@]1(O)Cl", "reaction_energy": 81, "error": 3}, {"product": "C=C1C(=O)/C(=C/C)OC1Cl", "reaction_energy": -120, "error": 3}, {"product": "C[C-]1[O+]=C[C@@]23C[C@]12[C@]3(O)Cl", "reaction_energy": 267, "error": 9}]}